Computed reactions, easiest found (gas phase, electronic energies; products apart; ±0.03 eV)

# COC/C(O)=C(/O)CS

| product | barrier (eV) | reaction energy (eV) | kind |
|---|---|---|---|
| COC[C@@H](O)[C@@]1(O)CS1 | 1.95 | 0.14 |  |
| C=C(O)C(O)CS.C=O | 2.32 | 0.49 | loss of formaldehyde |
| C=C(O)/C(O)=C/S.CO | 2.71 | 0.50 | loss of methanol |